[2+2] cycloaddition: 6 computed examples (gas phase, no zero-point energy; relative to the pair in contact; from a machine-learned potential)

barrier, reaction energy in eV
C#CC(=C)C.C=[NH2+] → C=C(C)C1=CC[NH2+]1: 0.32 ± 0.02, -1.26 ± 0.02
C#C.C=[O+]C → C[O+]1C=CC1: 0.78 ± 0.01, -0.88 ± 0.01
C#CC(C)C.CC#[O+] → CC1=[O+]C=C1C(C)C: 1.26 ± 0.02, 0.19 ± 0.01
C#CSC.C=[NH2+] → CSC1=C[NH2+]C1: 1.41 ± 0.02, -1.13 ± 0.02
C#CCCl.C=[NH2+] → ClCC1=C[NH2+]C1: 1.65 ± 0.02, -0.90 ± 0.02
C#CC(=O)O.CC#[O+] → CC1=C(C(=O)O)C=[O+]1: 1.92 ± 0.02, 0.77 ± 0.02